Lowest calculated barriers found (electronic energies, gas phase; relative to separate molecules; from a machine-learned potential, ±4 kJ/mol)

product, barrier, reaction energy (kJ/mol)

CC#CNO.CC(=S)N1N=CO1
C=C=C(NO)SC(C)N1N=CO1	100	-100
CC#CN(O)C(C)(S)N1N=CO1	106	-62
C=C=C(NO)N1CON1C(C)=S	166	-40